Easiest reactions found, calculated (gas phase, electronic energies; reactants and products apart; closed-shell steps only)

From Sc1nccc(-c2cccs2)n1
- S=c1nccc(-c2cccs2)[nH]1: activation energy 136 ± 4 kJ/mol, ΔE 29 ± 4 kJ/mol
- Sc1nccc(C2=[SH]#CC=C2)n1: activation energy 375 ± 4 kJ/mol, ΔE 342 ± 4 kJ/mol

From OC1(CF)CCOC1
- FCC1=CCOC1.O: activation energy 299 ± 2 kJ/mol, ΔE 68 ± 2 kJ/mol
- F/C=C1/CCOC1.O: activation energy 319 ± 2 kJ/mol, ΔE 69 ± 2 kJ/mol
- C=CC(O)(CO)CF: activation energy 349 ± 2 kJ/mol, ΔE 43 ± 2 kJ/mol
- CCOCC(=O)CF: activation energy 364 ± 2 kJ/mol, ΔE 39 ± 2 kJ/mol
- COCCC(=O)CF: activation energy 373 ± 2 kJ/mol, ΔE 37 ± 2 kJ/mol

From CC#Cc1ccnc(CCO)n1
- C=C1N=C(C#CC)C=CN1.C=O: activation energy 193 ± 4 kJ/mol, ΔE 189 ± 4 kJ/mol
- C=Cc1nccc(C#CC)n1.O: activation energy 260 ± 4 kJ/mol, ΔE 54 ± 4 kJ/mol
- C=O.CC#Cc1ccnc(C)n1: activation energy 395 ± 4 kJ/mol, ΔE 88 ± 4 kJ/mol
- CC#C[C-]1C=CN(CCO)C#[N+]1: activation energy 495 ± 4 kJ/mol, ΔE 251 ± 4 kJ/mol

From CC(C)(C)c1ncccn1
- [C-]#[N+]/C(=N\C=C)C(C)(C)C: activation energy 474 ± 3 kJ/mol, ΔE 199 ± 3 kJ/mol
- CC(C)(C)C1=NC=C=CN1: activation energy 511 ± 3 kJ/mol, ΔE 241 ± 3 kJ/mol

From OCCc1nccc(OC(F)(F)F)n1
- C=C1N=C(OC(F)(F)F)C=CN1.C=O: activation energy 188 ± 4 kJ/mol, ΔE 177 ± 4 kJ/mol
- C=C1N=CC=C(OC(F)(F)F)N1.C=O: activation energy 218 ± 4 kJ/mol, ΔE 207 ± 4 kJ/mol
- O[C@H]1C[C@@]12N=CCC(OC(F)(F)F)=N2: activation energy 328 ± 4 kJ/mol, ΔE 149 ± 4 kJ/mol
- OC/C=C1/N=C(OC(F)(F)F)C=CN1: activation energy 339 ± 4 kJ/mol, ΔE 81 ± 4 kJ/mol
- C=O.Cc1nccc(OC(F)(F)F)n1: activation energy 394 ± 4 kJ/mol, ΔE 86 ± 4 kJ/mol
- FC(F)(F)OC1=NC2=NCC1OCC2: activation energy 489 ± 4 kJ/mol, ΔE 234 ± 4 kJ/mol

From CC1(SSCF)CCCC1
- C=C1CCCC1.FCSS: activation energy 258 ± 3 kJ/mol, ΔE 114 ± 3 kJ/mol
- CC1(S)CCCC1.FC=S: activation energy 309 ± 3 kJ/mol, ΔE 105 ± 3 kJ/mol
- C[C-]1CCCC[S+]1SCF: activation energy 320 ± 4 kJ/mol, ΔE 159 ± 3 kJ/mol

From OC1=C(NS)NCCN1
- NC1=NCCNC1=O.S: activation energy 72 ± 3 kJ/mol, ΔE -128 ± 3 kJ/mol
- N=C1NCCNC1=O.S: activation energy 79 ± 3 kJ/mol, ΔE -114 ± 3 kJ/mol
- OC1NCC[NH+]=C1N[S-]: activation energy 129 ± 3 kJ/mol, ΔE -46 ± 3 kJ/mol
- [O-]C1=C(NS)NCC[NH2+]1: activation energy 203 ± 3 kJ/mol, ΔE 98 ± 3 kJ/mol
- OC1=C([N-]S)[NH2+]CCN1: activation energy 231 ± 3 kJ/mol, ΔE 150 ± 3 kJ/mol
- C=CNC(NS)C(=N)O: activation energy 300 ± 3 kJ/mol, ΔE -1 ± 3 kJ/mol

From C=CCc1ncccn1
- C1=N[C@@]23C[C@H]2C[C@@H]1C=N3: activation energy 251 ± 3 kJ/mol, ΔE 240 ± 3 kJ/mol
- C=C/C=C1/N=CC=CN1: activation energy 296 ± 3 kJ/mol, ΔE 72 ± 3 kJ/mol
- C=CC=C1N=CCC=N1: activation energy 306 ± 3 kJ/mol, ΔE 91 ± 3 kJ/mol
- C1=CN2C3=N[C@H]1C[C@H]2C3: activation energy 331 ± 3 kJ/mol, ΔE 268 ± 3 kJ/mol
- C=CCC1C=CN=C=N1: activation energy 377 ± 3 kJ/mol, ΔE 263 ± 3 kJ/mol

From OCC/C=C(\CP)COS
- OCCC/C(=C/P)COS: activation energy 196 ± 9 kJ/mol, ΔE 3 ± 3 kJ/mol
- C=CC(CP)COS.C=O: activation energy 213 ± 3 kJ/mol, ΔE 86 ± 3 kJ/mol
- OCC[C@H]1SOC[C@@H]1CP: activation energy 245 ± 9 kJ/mol, ΔE -75 ± 3 kJ/mol
- C=C(/C=C\CO)COS.P: activation energy 260 ± 9 kJ/mol, ΔE 102 ± 3 kJ/mol
- OCC/C=C1/COPC1.S: activation energy 286 ± 9 kJ/mol, ΔE -113 ± 3 kJ/mol
- PCC1(COS)CCCO1: activation energy 302 ± 3 kJ/mol, ΔE -54 ± 3 kJ/mol
- PC[C@H](COS)[C@@H]1CCO1: activation energy 318 ± 3 kJ/mol, ΔE 39 ± 3 kJ/mol

From N[C@@]12C[C@@]1(P)C2.OSC1CO1
- N[C@]12C[C@H](SO)OC[C@@]1(P)C2: activation energy 214 ± 4 kJ/mol, ΔE -272 ± 3 kJ/mol

From C[C@]12COC[C@H](C1)O2
- C=C(C)COCC=O: activation energy 234 ± 2 kJ/mol, ΔE 16 ± 1 kJ/mol
- C=CCOCC(C)=O: activation energy 248 ± 1 kJ/mol, ΔE -1 ± 1 kJ/mol
- CC1=COCC(O)C1: activation energy 272 ± 1 kJ/mol, ΔE -65 ± 1 kJ/mol
- CC1(O)CC=COC1: activation energy 285 ± 2 kJ/mol, ΔE -73 ± 1 kJ/mol
- C[C@@H]1C[C@H]2CO[C@@H]1O2: activation energy 292 ± 1 kJ/mol, ΔE -76 ± 1 kJ/mol
- C[C@@]12[CH-][C@@H](COC1)[OH+]2: activation energy 362 ± 1 kJ/mol, ΔE 349 ± 1 kJ/mol

From C=C(C)P(C)Cl.[NH2+]=C[B-]1(Cl)CC1
- CP(Cl)C(C)(C)C1C[B-]1(Cl)C=[NH2+]: activation energy 389 ± 4 kJ/mol, ΔE -82 ± 4 kJ/mol